Computed reactions, easiest found (gas phase, electronic energies; products apart)

C[C@@]12C[C@@H]1N[C@@H]2F
1. CC1=CN=CC1.F; barrier 34 ± 2 kcal/mol   reaction energy -23 ± 1 kcal/mol
2. C/C(=C\F)CC=N; barrier 44 ± 1 kcal/mol   reaction energy -16 ± 1 kcal/mol
3. C[C@]12C=N[C@H]1C2.F; barrier 47 ± 1 kcal/mol   reaction energy 23 ± 1 kcal/mol

C=C(C)C(=C=N)C(O)=S
1. CC1=C(C(O)=S)C(=N)C1; barrier 30 ± 1 kcal/mol   reaction energy -6 ± 1 kcal/mol
2. CC(C)=C1C(=N)SC1=O; barrier 35 ± 1 kcal/mol   reaction energy -24 ± 1 kcal/mol
3. CC(C)=C(C#N)C(O)=S; barrier 38 ± 1 kcal/mol   reaction energy -22 ± 1 kcal/mol
4. C=C(C)C(=C=S)C#N.O; barrier 41 ± 1 kcal/mol   reaction energy 6 ± 1 kcal/mol
5. C=C(C)C=C=N.O=C=S; barrier 56 ± 1 kcal/mol   reaction energy -8 ± 1 kcal/mol
6. C=C(C)C1(C(O)=S)C=N1; barrier 60 ± 1 kcal/mol   reaction energy 21 ± 1 kcal/mol
7. CC1(C)SC(O)=C1C#N; barrier 65 ± 1 kcal/mol   reaction energy -15 ± 1 kcal/mol